Calculated barriers (gas phase, no zero-point energy; from a machine-learned potential)

{"reactant": "C=CC[OH+]CO", "reactions_kj_mol": [{"product": "C=CC[O+]=C.O", "barrier": 114, "error": 1, "type": "loss of water"}, {"product": "CC1COC[OH+]1", "barrier": 132, "error": 1}]}

* * *

{"reactant": "C[C@@H]1C[C@@H](C)N(OCF)C1", "reactions_kj_mol": [{"product": "C[C@@H]1C[C@@H](C)C=N1.OCF", "barrier": 220, "error": 3}, {"product": "C=O.C[C@H]1CN[C@](C)(F)C1", "barrier": 265, "error": 3, "type": "loss of formaldehyde"}]}

* * *

{"reactant": "CNS/N=C(\\Cl)[BH-]=[N+](C)C", "reactions_kj_mol": [{"product": "C=N.CN(C)BC(Cl)N=S", "barrier": 199, "error": 3}]}

* * *

{"reactant": "C[C@@H]1C[C@](O)(N[SiH3])C1=O", "reactions_kj_mol": [{"product": "CC1CC(=O)C1=O.N[SiH3]", "barrier": 184, "error": 3}, {"product": "C/C=C(/CC(=N)O)O[SiH3]", "barrier": 195, "error": 3}, {"product": "CC(C=O)CC(=O)N[SiH3]", "barrier": 218, "error": 9}, {"product": "CC1C=C(N[SiH3])C1=O.O", "barrier": 256, "error": 3, "type": "loss of water"}]}

* * *

{"reactant": "CN(C)C1(O)OCCOC1=S", "reactions_kj_mol": [{"product": "CN(C)C(=O)C(=S)OCCO", "barrier": 135, "error": 3}, {"product": "C[NH+](C)C1([O-])OCCOC1=S", "barrier": 151, "error": 3, "type": "[1,3] hydrogen shift"}, {"product": "CNC.O=C1OCCOC1=S", "barrier": 169, "error": 3, "type": "loss of dimethylamine"}, {"product": "CN(C)C(=O)OCCOC=S", "barrier": 206, "error": 3}, {"product": "C=NC.OC1=C(S)OCCO1", "barrier": 207, "error": 3}, {"product": "CN(C)C1(O)OCCSC1=O", "barrier": 288, "error": 4, "type": "[1,3] shift of a group"}]}

* * *

{"reactant": "N=C(CO)C(=O)N[SiH2]F", "reactions_kj_mol": [{"product": "N=C(CO)C(=N)O[SiH2]F", "barrier": 79, "error": 3, "type": "[1,3] shift of a group"}, {"product": "N=C(CO)/C(O)=N\\[SiH2]F", "barrier": 205, "error": 3, "type": "[1,3] hydrogen shift"}, {"product": "OCC1=NC1(O)N[SiH2]F", "barrier": 257, "error": 3}, {"product": "N=CCO.O=C=N[SiH2]F", "barrier": 376, "error": 3}]}